Calculated reactions, lowest barriers found (electronic energies, gas phase; reactants and products apart; closed-shell steps only; machine-learned potential)

{"reactant": "CON1S[C@H](O)[C@@H]1C", "reactions_kcal_mol": [{"product": "CON(S)C(C)C=O", "barrier": 39.6, "reaction_energy": -3.0, "error": 0.7}]}

---

{"reactant": "C[C@H]1C[C@@H](N)N1.N#C[C-]1[S+]2OC12F", "reactions_kcal_mol": [{"product": "C[C@H]1C[C@@H](N)N1C(=N)[C-]1[S+]2OC12F", "barrier": 39.6, "reaction_energy": -20.2, "error": 0.9, "type": "addition"}, {"product": "C[C@@H]1N[C@H](N)[C@H]1[C@]1(F)OSC1=C=N", "barrier": 83.4, "reaction_energy": -8.7, "error": 0.9}]}

---

{"reactant": "FC1(F)PNC(Cl)S1", "reactions_kcal_mol": [{"product": "Cl.FC1(F)PN=CS1", "barrier": 24.0, "reaction_energy": 9.1, "error": 0.6, "type": "loss of hydrogen chloride"}, {"product": "Cl.FC1(F)[P-][NH+]=CS1", "barrier": 26.1, "reaction_energy": 21.6, "error": 0.6, "type": "loss of hydrogen chloride"}, {"product": "FC(F)(S)P/N=C/Cl", "barrier": 46.1, "reaction_energy": 14.9, "error": 0.6}, {"product": "FC(F)(S)P/N=C\\Cl", "barrier": 46.1, "reaction_energy": 12.0, "error": 0.6}, {"product": "F.FC1=PNC(Cl)S1", "barrier": 54.9, "reaction_energy": 16.9, "error": 0.6, "type": "loss of hydrogen fluoride"}, {"product": "FC(F)=PNC(S)Cl", "barrier": 62.5, "reaction_energy": 20.3, "error": 0.6}]}

---

{"reactant": "CC(=O)N(CCP)NN", "reactions_kcal_mol": [{"product": "C/C(O)=N\\CCP.N=N", "barrier": 33.0, "reaction_energy": 12.7, "error": 0.6}, {"product": "CC(O)(/N=C/CP)NN", "barrier": 49.6, "reaction_energy": -5.2, "error": 0.7}, {"product": "CC1(O)PCCN1NN", "barrier": 54.6, "reaction_energy": 10.4, "error": 0.7}, {"product": "CC1(O)N(N)N1CCP", "barrier": 66.4, "reaction_energy": 24.6, "error": 0.7}, {"product": "C=C(O)N(CCP)NN", "barrier": 74.0, "reaction_energy": 27.2, "error": 0.6, "type": "[1,3] hydrogen shift"}, {"product": "CC1OPCCN1NN", "barrier": 76.0, "reaction_energy": 0.2, "error": 0.6}, {"product": "C=CP.CC(=O)NNN", "barrier": 79.3, "reaction_energy": 20.5, "error": 0.6}, {"product": "C=P.CC(=O)N(C)NN", "barrier": 83.4, "reaction_energy": 28.5, "error": 0.6}]}

---

{"reactant": "C1NCC2=NCC2O1", "reactions_kcal_mol": [{"product": "C=NC1=COCNC1", "barrier": 25.4, "reaction_energy": -10.7, "error": 0.6, "type": "ring opening"}, {"product": "C=COCNCC#N", "barrier": 46.3, "reaction_energy": -11.7, "error": 2.1}, {"product": "C=NCC1=NCC1O", "barrier": 57.4, "reaction_energy": 5.2, "error": 0.6}, {"product": "O=CNCC1=CCN1", "barrier": 64.6, "reaction_energy": -12.6, "error": 0.6}, {"product": "C1N[C@]23CN2CO[C@H]13", "barrier": 74.1, "reaction_energy": 14.2, "error": 0.6}, {"product": "C1=C2NCC2OCN1", "barrier": 84.5, "reaction_energy": 4.9, "error": 0.6, "type": "[1,3] hydrogen shift"}]}

---

{"reactant": "C1=NC12NCO2.NPC(N)(N)N", "reactions_kcal_mol": [{"product": "NP(N1CC12NCO2)C(N)(N)N", "barrier": 28.5, "reaction_energy": -37.8, "error": 0.9, "type": "addition"}]}

---

{"reactant": "C=C=C(C)N=C.CNC(=N)OC", "reactions_kcal_mol": [{"product": "C=C1NC(NC)(OC)CN=C1C", "barrier": 27.1, "reaction_energy": -42.5, "error": 1.0, "type": "[4+2] cycloaddition"}, {"product": "C#C[C@](C)(N=C)N[C@@H](NC)OC", "barrier": 47.8, "reaction_energy": 6.5, "error": 0.9, "type": "addition"}, {"product": "C=C(COC(=N)NC)/C(C)=N\\C", "barrier": 52.5, "reaction_energy": -39.0, "error": 0.8, "type": "addition"}]}

---

{"reactant": "C[C@H](N)[C@]1(O)NO1", "reactions_kcal_mol": [{"product": "CC(N)/C(O)=[NH+]/[O-]", "barrier": 40.1, "reaction_energy": -8.0, "error": 0.5, "type": "ring opening"}, {"product": "CC(N)C(=O)NO", "barrier": 46.0, "reaction_energy": -20.1, "error": 0.5}, {"product": "CC(N)C(=O)ON", "barrier": 47.7, "reaction_energy": -19.1, "error": 0.5}, {"product": "C/C(N)=C(/O)NO", "barrier": 61.3, "reaction_energy": 1.0, "error": 0.5}]}

---

{"reactant": "Cc1csc(=O)n1C", "reactions_kcal_mol": [{"product": "COc1nc(C)cs1", "barrier": 74.8, "reaction_energy": 15.2, "error": 0.6, "type": "[1,3] shift of a group"}, {"product": "CC(C)(C=S)N=C=O", "barrier": 81.3, "reaction_energy": 19.1, "error": 0.6}, {"product": "C=C=CS/C(O)=N/C", "barrier": 115.0, "reaction_energy": 60.5, "error": 0.6}]}

---

{"reactant": "C/N=C1\\CNO1.CCOSC#N", "reactions_kcal_mol": [{"product": "C=NC1(/N=C/SOCC)CNO1", "barrier": 36.2, "reaction_energy": -4.5, "error": 0.8, "type": "addition"}, {"product": "CCOS/C=N/N(C)C1=CNO1", "barrier": 55.7, "reaction_energy": 26.0, "error": 0.9, "type": "addition"}]}

---

{"reactant": "CC[C@H]1SC[C@@H]1F", "reactions_kcal_mol": [{"product": "C/C=C/C(F)CS", "barrier": 59.8, "reaction_energy": 4.0, "error": 2.1}, {"product": "CCCC(F)C=S", "barrier": 69.5, "reaction_energy": 5.4, "error": 2.1}]}

---

{"reactant": "O=C(Br)SC(O)CO", "reactions_kcal_mol": [{"product": "O=CCO.OC(=S)Br", "barrier": 27.3, "reaction_energy": 25.8, "error": 0.6}, {"product": "Br.O=C1OC(CO)S1", "barrier": 42.3, "reaction_energy": 10.3, "error": 0.6, "type": "loss of hydrogen bromide"}, {"product": "OCC(O)OC(=S)Br", "barrier": 50.3, "reaction_energy": 16.5, "error": 0.6, "type": "[1,3] shift of a group"}, {"product": "O=C(SBr)C(O)CO", "barrier": 50.9, "reaction_energy": 4.1, "error": 0.6}, {"product": "O=C(Br)OCC(O)S", "barrier": 56.8, "reaction_energy": 1.9, "error": 0.6}, {"product": "OC[C@H]1O[C@@](O)(Br)S1", "barrier": 66.2, "reaction_energy": 22.7, "error": 0.6}, {"product": "OCC(O)SBr.[C-]#[O+]", "barrier": 67.3, "reaction_energy": 12.9, "error": 2.1, "type": "loss of carbon monoxide"}, {"product": "O=C(Br)SC(=O)CO.[H][H]", "barrier": 96.8, "reaction_energy": 26.6, "error": 0.6, "type": "loss of hydrogen"}]}